Computed reactions, easiest found (electronic energies, gas phase; relative to separate molecules; from a machine-learned potential, ±2 kJ/mol)

reaction, reaction energy, barrier (kJ/mol)
C=P.N#CC=C=O -> O=C1C=C=NPC1 | -62 | 63
C=P.N#CC=C=O -> O=C1C=C=NCP1 | 1 | 86
C=P.N#CC=C=O -> CPN=C=C=C=O | -90 | 100
C=P.N#CC=C=O -> O=C=C=C=NCP | -12 | 146
C=P.N#CC=C=O -> C=PO/C=C/C#N | -128 | 146
C=P.N#CC=C=O -> N#CC#COCP | 63 | 165